Calculated reactions (gas phase, no zero-point energy; relative to separate molecules; closed-shell steps only; machine-learned potential, ±0.8 kcal/mol)

# CC(=O)P(O)O.CC(F)N(C)C
1. CC(=O)P(O)OC(C)F.CNC; barrier 69.3 kcal/mol
2. CN(C)[C@](C)(F)[C@@](C)(O)P(O)O; barrier 79.4 kcal/mol  (addition)
3. C.CN(C)C(C)(F)C(=O)P(O)O; barrier 90.4 kcal/mol

# CCCN(C)OP(C)C
1. CC/C=N/C.C[PH](C)=O; barrier 28.3 kcal/mol